Computed reactions, easiest found (gas phase, electronic energies; reactants and products apart; closed-shell steps only; machine-learned potential)

C=C([O-])C#N

| product | reaction energy (kcal/mol) | barrier (kcal/mol) | kind |
|---|---|---|---|
| [CH-]=C(O)C#N | +37.9 ± 0.3 | 60.5 ± 0.4 | [1,3] hydrogen shift |
| [O-]C1=C=NC1 | +61.1 ± 0.4 | 71.4 ± 0.4 | ring closure (ring of 4) |
| N=C1C=C1[O-] | +37.0 ± 0.4 | 115.0 ± 0.4 |  |

---

C=NC(CC)(CC)C(C)=O

| product | reaction energy (kcal/mol) | barrier (kcal/mol) | kind |
|---|---|---|---|
| C#N.CCC(CC)=C(C)O | +11.4 ± 0.7 | 51.9 ± 0.8 | loss of hydrogen cyanide |
| C=C.CC/C(=N/C)C(C)=O | +25.6 ± 0.7 | 55.6 ± 0.7 | loss of ethylene |
| CCC1=NCOC1(C)CC | -12.4 ± 0.7 | 57.0 ± 0.8 |  |
| C=C.C=N/C(CC)=C(/C)O | +27.4 ± 0.7 | 61.5 ± 0.7 | loss of ethylene |
| C=NC(CC)(CC)C(=C)O | +12.6 ± 0.7 | 69.5 ± 0.7 | [1,3] hydrogen shift |
| C=N/C(=C/C)CC.CC=O | +24.5 ± 0.7 | 76.6 ± 0.8 | loss of acetaldehyde |
| CCC1(C(C)=O)CCCN1 | -16.4 ± 0.7 | 95.0 ± 0.7 |  |

---

C=C(O)C(F)F.N=C1CC(O)C1

| product | reaction energy (kcal/mol) | barrier (kcal/mol) | kind |
|---|---|---|---|
| N[C@]1(CC(=O)C(F)F)C[C@@H](O)C1 | -28.0 ± 0.8 | 17.4 ± 0.8 | addition |
| C=C(OC(=N)CC(C)O)C(F)F | -29.5 ± 0.8 | 62.3 ± 0.8 |  |